Computed reactions, easiest found (gas phase, electronic energies; relative to separate molecules; products in contact; from a machine-learned potential, ±0.6 kcal/mol)

reaction, reaction energy, barrier (kcal/mol)
Cl.O=[N+]([O-])C1C=CCC1>>O=[N+](O)C1C=CCC1.[Cl-],27,29